Computed reactant, transition state and product (gas phase, no zero-point energy; from a machine-learned potential, ±3 kJ/mol)

CCC/C(Br)=C(/N)O → CCC/C(Br)=C(/[NH3+])[O-] ([1,3] hydrogen shift)

Start (Å)
C 1.69 0.19 2.35
C 1.26 -0.18 0.94
C 0.08 0.67 0.46
C -0.31 0.40 -0.95
Br 0.86 1.06 -2.29
C -1.40 -0.28 -1.34
N -1.90 -0.42 -2.63
O -2.18 -0.88 -0.40
H 0.86 0.08 3.05
H 2.51 -0.43 2.70
H 2.02 1.23 2.40
H 0.98 -1.23 0.89
H 2.10 -0.04 0.25
H 0.33 1.73 0.57
H -0.78 0.47 1.10
H -1.32 0.05 -3.32
H -2.03 -1.39 -2.89
H -3.09 -0.84 -0.72

Saddle point (Å), 161 kJ/mol above the start
C 1.82 0.06 2.36
C 1.35 -0.26 0.95
C 0.17 0.63 0.53
C -0.34 0.36 -0.84
Br 0.82 0.75 -2.30
C -1.55 -0.14 -1.11
N -2.09 -0.42 -2.46
O -2.57 -0.51 -0.37
H 1.02 -0.11 3.08
H 2.66 -0.57 2.64
H 2.13 1.10 2.44
H 1.04 -1.30 0.87
H 2.17 -0.12 0.24
H 0.47 1.68 0.62
H -0.67 0.47 1.21
H -2.19 0.40 -3.05
H -1.60 -1.14 -2.97
H -2.97 -0.72 -1.65

Product (Å), 87 kJ/mol from the start
C 1.88 0.08 2.33
C 1.32 -0.25 0.96
C 0.15 0.65 0.59
C -0.45 0.35 -0.75
Br 0.65 0.71 -2.27
C -1.68 -0.19 -0.90
N -2.07 -0.44 -2.46
O -2.60 -0.54 -0.17
H 1.13 -0.06 3.11
H 2.74 -0.54 2.58
H 2.21 1.13 2.38
H 0.99 -1.29 0.94
H 2.10 -0.15 0.21
H 0.46 1.69 0.63
H -0.66 0.53 1.32
H -2.02 0.42 -3.01
H -1.45 -1.12 -2.89
H -3.02 -0.79 -2.41

Changing bonds at start, saddle and product (Å; atoms numbered as listed): O8–H18 0.96, 1.36, 2.29; N7–H18 2.30, 1.23, 1.02


C=C(NO)C1=C(PCl)C1=O → C=C(NO)C1=C(O)C/1=P/Cl ([1,5] hydrogen shift)

Start (Å)
C 1.25 1.81 0.54
C 0.35 0.83 0.41
N -0.62 0.47 1.36
O -0.30 0.97 2.64
C 0.27 0.09 -0.83
C -0.33 -0.94 -1.49
P -1.63 -2.16 -1.54
Cl -1.75 -2.72 0.45
C 0.68 -0.15 -2.16
O 1.35 0.08 -3.13
H 1.90 2.04 -0.29
H 1.34 2.37 1.46
H -0.69 -0.54 1.45
H -1.07 1.51 2.86
H -0.77 -3.21 -1.94

Saddle point (Å), 205 kJ/mol above the start
C 1.26 1.88 0.35
C 0.28 0.98 0.48
N -0.60 0.87 1.57
O -0.09 1.51 2.72
C -0.01 0.03 -0.56
C -0.75 -1.11 -0.88
P -1.39 -2.47 -1.74
Cl -1.70 -3.94 -0.34
C 0.26 -0.56 -1.75
O 0.76 -1.07 -2.79
H 1.83 1.91 -0.57
H 1.49 2.58 1.14
H -0.76 -0.10 1.81
H -0.77 2.15 2.93
H 0.14 -2.19 -2.62

Product (Å), 36 kJ/mol from the start
C 1.24 1.64 0.53
C 0.28 0.70 0.47
N -0.68 0.45 1.47
O -0.26 0.95 2.72
C 0.11 -0.13 -0.69
C -0.55 -1.31 -1.24
P -1.56 -2.65 -1.22
Cl -2.25 -2.55 0.76
C 0.37 -0.49 -1.93
O 1.04 -0.26 -3.04
H 1.88 1.78 -0.33
H 1.37 2.24 1.41
H -0.88 -0.54 1.57
H -0.97 1.56 2.96
H 0.83 -0.93 -3.69

Bond lengths, start to saddle to product (Å; atoms in order): P7–H15 1.41, 1.79, 3.85; O10–H15 4.09, 1.29, 0.96


C[C@H](N)[C@H]1PC=CC1=N → CC=N.Nc1cc[pH]c1

Start (Å)
C 0.92 1.66 -0.32
C -0.43 1.15 -0.82
N -1.48 1.97 -0.24
C -0.59 -0.37 -0.56
P 0.62 -1.37 -1.57
C 1.36 -2.06 -0.05
C 0.80 -1.60 1.08
C -0.36 -0.73 0.90
N -1.12 -0.27 1.82
H 0.97 1.62 0.76
H 1.05 2.70 -0.63
H 1.74 1.07 -0.73
H -0.47 1.29 -1.90
H -2.37 1.74 -0.68
H -1.59 1.72 0.74
H -1.61 -0.65 -0.84
H -0.20 -2.48 -1.87
H 2.20 -2.73 -0.06
H 1.13 -1.87 2.08
H -0.80 -0.58 2.73

Saddle point (Å), 157 kJ/mol above the start
C 1.01 1.62 -0.32
C -0.42 1.47 -0.71
N -1.34 1.92 0.15
C -0.72 -0.68 -0.71
P 0.59 -1.54 -1.61
C 1.36 -2.02 -0.04
C 0.71 -1.49 1.01
C -0.53 -0.78 0.68
N -1.32 -0.15 1.55
H 1.14 1.43 0.74
H 1.32 2.65 -0.52
H 1.67 0.96 -0.89
H -0.64 1.49 -1.78
H -2.26 1.94 -0.29
H -1.43 1.03 1.06
H -1.71 -0.55 -1.13
H -0.06 -2.77 -1.90
H 2.29 -2.56 0.02
H 1.05 -1.58 2.04
H -0.92 -0.17 2.49

Product (Å), 43 kJ/mol from the start
C 0.46 2.30 -0.93
C -0.99 2.62 -0.95
N -1.81 2.07 -0.14
C -0.21 -1.27 -0.55
P 1.00 -2.40 -1.20
C 1.52 -2.84 0.46
C 0.93 -2.03 1.37
C -0.06 -1.12 0.80
N -0.75 -0.25 1.62
H 0.68 1.55 -0.17
H 1.03 3.21 -0.73
H 0.78 1.93 -1.90
H -1.33 3.35 -1.69
H -2.76 2.41 -0.29
H -1.20 0.53 1.16
H -0.88 -0.66 -1.14
H 0.22 -3.56 -1.47
H 2.28 -3.58 0.70
H 1.15 -2.04 2.43
H -0.29 -0.01 2.48

Changing bonds at start, saddle and product (Å; atoms numbered as listed): C2–C4 1.55, 2.17, 3.98; N3–H15 1.01, 1.27, 2.10; N9–H15 2.31, 1.29, 1.01